Lowest calculated barriers found (gas phase, no zero-point energy; relative to separate molecules; products apart, ions in contact; closed-shell steps only; from a machine-learned potential)

reactant: CN[C@]1(Br)C[C@]1(C)O
product: C=C(NC)C(C)(O)Br
barrier: 29 ± 1 kcal/mol
reaction energy: -13 ± 1 kcal/mol

reactant: CN[C@]1(Br)C[C@]1(C)O
product: C/[NH+]=C1\CC1(C)O.[Br-]
barrier: 30 ± 1 kcal/mol
reaction energy: 13 ± 1 kcal/mol

reactant: CN[C@]1(Br)C[C@]1(C)O
product: C=C1CC1(Br)NC.O
barrier: 87 ± 1 kcal/mol
reaction energy: 28 ± 1 kcal/mol

reactant: C=CB(CC(=C)N)OC
product: COB1CC(=N)CC1C
barrier: 47 ± 1 kcal/mol
reaction energy: -17 ± 1 kcal/mol

reactant: C=CB(CC(=C)N)OC
product: C=C/[B-](=C\C(=C)[NH3+])OC
barrier: 62 ± 1 kcal/mol
reaction energy: 40 ± 1 kcal/mol

reactant: C=CB(CC(=C)N)OC
product: C=CB(CC(C)=N)OC
barrier: 62 ± 1 kcal/mol
reaction energy: -6 ± 1 kcal/mol

reactant: C=CB(CC(=C)N)OC
product: C=C1CB(OC)C(C)N1
barrier: 64 ± 1 kcal/mol
reaction energy: -10 ± 1 kcal/mol

reactant: C=CB(CC(=C)N)OC
product: COB1CC(N)=CC1C
barrier: 97 ± 1 kcal/mol
reaction energy: -16 ± 1 kcal/mol

reactant: C/N=C\[C@]12C[C@H](CN=C1C)O2
product: C=C(/C=N\C)/C(C)=N\CC=O
barrier: 50 ± 2 kcal/mol
reaction energy: 1 ± 1 kcal/mol

reactant: CNC1=C[C@]2(C[C@@H]2C)[C@H]1OC
product: CNC(=C\OC)/C=C1/CC1C
barrier: 33 ± 1 kcal/mol
reaction energy: 0 ± 1 kcal/mol

reactant: CNC#CCO.[C-]#[N+]C(=O)C=N
product: [C-]#[N+]C(O)(C=N)C(=C=NC)CO
barrier: 17 ± 1 kcal/mol
reaction energy: -32 ± 1 kcal/mol

reactant: CN[C@@]1(O)[C@@H](C)[C@H]1Cl
product: C/C=C\C(O)=[NH+]\C.[Cl-]
barrier: 26 ± 1 kcal/mol
reaction energy: -16 ± 1 kcal/mol

reactant: CN[C@@]1(O)[C@@H](C)[C@H]1Cl
product: CNC(=O)C(C)CCl
barrier: 35 ± 1 kcal/mol
reaction energy: -39 ± 1 kcal/mol

reactant: CN[C@@]1(O)[C@@H](C)[C@H]1Cl
product: C[NH2+][C@@]1([O-])[C@@H](C)[C@H]1Cl
barrier: 41 ± 1 kcal/mol
reaction energy: 26 ± 1 kcal/mol

reactant: CN[C@@]1(O)[C@@H](C)[C@H]1Cl
product: C/N=C1\[C@H](Cl)[C@@H]1C.O
barrier: 67 ± 1 kcal/mol
reaction energy: 22 ± 1 kcal/mol

reactant: CN[C@@]1(O)[C@@H](C)[C@H]1Cl
product: CNC1=C(C)C1Cl.O
barrier: 68 ± 1 kcal/mol
reaction energy: 25 ± 1 kcal/mol

reactant: CONP(C)O.S=CC1=CS1
product: CONP(C)[O-].S=CC1=[S+]C1
barrier: 29 ± 2 kcal/mol
reaction energy: -2 ± 2 kcal/mol

reactant: CONP(C)O.S=CC1=CS1
product: COC1S/C1=C\SNP(C)O
barrier: 33 ± 1 kcal/mol
reaction energy: -73 ± 1 kcal/mol

reactant: CONP(C)O.S=CC1=CS1
product: CONP(C)OC(S)C1=CS1
barrier: 34 ± 1 kcal/mol
reaction energy: -8 ± 1 kcal/mol

reactant: CONP(C)O.S=CC1=CS1
product: CC1S/C1=C/S.CO/N=P\O
barrier: 35 ± 1 kcal/mol
reaction energy: -27 ± 1 kcal/mol

reactant: C=C1ON2COC12C
product: C=NOC(=C)C(C)=O
barrier: 24 ± 1 kcal/mol
reaction energy: -30 ± 1 kcal/mol

reactant: C=C1ON2COC12C
product: CC12OCN1CC2=O
barrier: 25 ± 2 kcal/mol
reaction energy: -39 ± 1 kcal/mol

reactant: C=C1ON2COC12C
product: C=C1ON=C1C.C=O
barrier: 46 ± 1 kcal/mol
reaction energy: 3 ± 1 kcal/mol

reactant: CC(=O)O/C(C)=[NH+]\C(F)F
product: CC(=N)O/C(C)=[O+]\C(F)F
barrier: 56 ± 1 kcal/mol
reaction energy: 23 ± 1 kcal/mol

reactant: CC(=O)O/C(C)=[NH+]\C(F)F
product: CC(=O)OC(C)=[N+]=CF.F
barrier: 57 ± 1 kcal/mol
reaction energy: 21 ± 1 kcal/mol

reactant: CC(=O)O/C(C)=[NH+]\C(F)F
product: C=C(O)O/C(C)=[NH+]\C(F)F
barrier: 83 ± 1 kcal/mol
reaction energy: 20 ± 1 kcal/mol

reactant: S[C@H]1[C@@H]2CCO[C@H]12
product: S=CC1CCOC1
barrier: 60 ± 1 kcal/mol
reaction energy: -8 ± 1 kcal/mol

reactant: S[C@H]1[C@@H]2CCO[C@H]12
product: S=CC1CCCO1
barrier: 62 ± 1 kcal/mol
reaction energy: -9 ± 1 kcal/mol

reactant: S[C@H]1[C@@H]2CCO[C@H]12
product: S/C=C1\CCCO1
barrier: 67 ± 2 kcal/mol
reaction energy: -15 ± 1 kcal/mol

reactant: CC/C(C)=N/C1CNO1
product: C=N.CC/C(C)=N/C=O
barrier: 40 ± 2 kcal/mol
reaction energy: -35 ± 1 kcal/mol

reactant: CC/C(C)=N/C1CNO1
product: CCC(C)=[N+]=CCN[O-]
barrier: 47 ± 1 kcal/mol
reaction energy: 20 ± 2 kcal/mol

reactant: CC/C(C)=N/C1CNO1
product: C=C(CC)/N=C/ONC
barrier: 65 ± 1 kcal/mol
reaction energy: -9 ± 1 kcal/mol

reactant: COC(C)(Cl)C(C)=C(C)C
product: C=C(OC)C(C)=C(C)C.Cl
barrier: 33 ± 1 kcal/mol
reaction energy: 15 ± 1 kcal/mol

reactant: COC(C)(Cl)C(C)=C(C)C
product: CO[C@](C)(Cl)[C@H]1CC1(C)C
barrier: 80 ± 1 kcal/mol
reaction energy: 4 ± 1 kcal/mol

reactant: COC(C)(Cl)C(C)=C(C)C
product: C[C@H]1C(C)(C)CO[C@@]1(C)Cl
barrier: 97 ± 1 kcal/mol
reaction energy: -25 ± 1 kcal/mol

reactant: COC(C)(Cl)C(C)=C(C)C
product: CC(C)[C@]1(C)CO[C@]1(C)Cl
barrier: 99 ± 1 kcal/mol
reaction energy: -6 ± 1 kcal/mol